Computed reactions, easiest found (gas phase, electronic energies; reactants and products apart; closed-shell steps only; machine-learned potential)

C[C@](O)(F)[C@@H](N)CN
* CC(=O)C(N)CN.F, barrier 45.6 ± 0.6 kcal/mol, reaction energy 11.6 ± 0.6 kcal/mol
* CC(O)(F)[C-](N)C[NH3+], barrier 79.0 ± 0.6 kcal/mol, reaction energy 64.6 ± 0.6 kcal/mol
* C/C(F)=C(\N)CN.O, barrier 83.6 ± 0.6 kcal/mol, reaction energy 24.7 ± 0.6 kcal/mol
* C.NCC(N)C(=O)F, barrier 88.3 ± 0.6 kcal/mol, reaction energy 8.7 ± 0.6 kcal/mol

* * *

C=C(C)SS[SiH](C)C#CO
* C[Si]1=C=C(O)C(C)(C)SS1, barrier 55.5 ± 0.7 kcal/mol, reaction energy 1.5 ± 0.7 kcal/mol
* C=C(C)SS[SiH](C)C=C=O, barrier 60.4 ± 0.7 kcal/mol, reaction energy -31.1 ± 0.7 kcal/mol
* CC1=CC(O)=C[SiH](C)SS1, barrier 76.4 ± 0.8 kcal/mol, reaction energy -35.9 ± 0.7 kcal/mol

* * *

CC1(OC#N)CC12CC2
* C=C1CC12CC2.N=C=O, barrier 41.4 ± 0.6 kcal/mol, reaction energy 6.0 ± 0.6 kcal/mol
* CC(CN=C=O)=C1CC1, barrier 45.0 ± 0.6 kcal/mol, reaction energy -27.4 ± 0.6 kcal/mol
* CC1=CC12CC2.N=C=O, barrier 46.0 ± 0.6 kcal/mol, reaction energy 19.2 ± 0.6 kcal/mol
* C=C1CC12CC2.N#CO, barrier 52.8 ± 0.6 kcal/mol, reaction energy 30.6 ± 0.6 kcal/mol
* CC1=C(CCN=C=O)C1, barrier 57.5 ± 0.7 kcal/mol, reaction energy -16.7 ± 0.6 kcal/mol
* CC(=O)CC1(C#N)CC1, barrier 69.2 ± 0.7 kcal/mol, reaction energy -43.5 ± 0.6 kcal/mol

* * *

C/C=C\CCO.CC(CO)CCl
* C[C@H](CCl)CO[C@@H](C)CCCO, barrier 57.3 ± 0.8 kcal/mol, reaction energy -15.3 ± 0.8 kcal/mol

* * *

C#CC1COC1.CC1=C[SiH]1O
* C[C@]1(C=C=C2COC2)C[Si@H]1O, barrier 29.7 ± 0.8 kcal/mol, reaction energy -24.4 ± 0.8 kcal/mol
* C[C@H]1[C@H](C=C=C2COC2)[Si@H]1O, barrier 30.4 ± 0.8 kcal/mol, reaction energy -22.1 ± 0.8 kcal/mol
* C=C(C1COC1)[C@H]1C(=C)[Si@H]1O, barrier 35.4 ± 0.8 kcal/mol, reaction energy -30.5 ± 0.8 kcal/mol
* C=C(C1COC1)[C@H]1C(=C)[Si@@H]1O, barrier 35.7 ± 0.8 kcal/mol, reaction energy -29.8 ± 0.8 kcal/mol
* C=C1[C@H](/C=C/C2COC2)[Si@H]1O, barrier 36.8 ± 0.8 kcal/mol, reaction energy -29.4 ± 0.8 kcal/mol
* C=C(/C(C)=C\[Si-]=[OH+])C1COC1, barrier 53.2 ± 0.8 kcal/mol, reaction energy -40.8 ± 0.8 kcal/mol
* C=C(O[SiH]1C=C1C)C1COC1, barrier 53.5 ± 0.8 kcal/mol, reaction energy -30.1 ± 0.8 kcal/mol
* C[C@]12COCC=C=C[C@H]1[Si@@H]2O, barrier 54.1 ± 0.8 kcal/mol, reaction energy -35.8 ± 0.8 kcal/mol

* * *

C/N=N/C#CC1(N)CNO1
* C/N=N/C#CC(N)=O.C=N, barrier 42.3 ± 0.7 kcal/mol, reaction energy -42.1 ± 0.7 kcal/mol
* CNN=C=C1NC12CNO2, barrier 62.0 ± 0.7 kcal/mol, reaction energy 20.5 ± 0.7 kcal/mol
* CNN=C=C1[C@H]2NO[C@@]12N, barrier 70.1 ± 2.1 kcal/mol, reaction energy 19.7 ± 0.7 kcal/mol

* * *

CC(=S)C(S)C#CO
* CC(S)(S)C=C=C=O, barrier 32.7 ± 0.6 kcal/mol, reaction energy -13.5 ± 0.6 kcal/mol
* C[C@]1(S)S[C@H]1C#CO, barrier 34.1 ± 0.6 kcal/mol, reaction energy 0.0 ± 0.6 kcal/mol
* Cc1sc(O)cc1S, barrier 35.0 ± 0.6 kcal/mol, reaction energy -55.4 ± 0.6 kcal/mol
* CC(=S)C=C=C=O.S, barrier 46.3 ± 0.6 kcal/mol, reaction energy 1.0 ± 0.6 kcal/mol
* C/C(S)=C(/S)C#CO, barrier 56.2 ± 0.6 kcal/mol, reaction energy -3.6 ± 0.6 kcal/mol

* * *

ClC1C=CC1.N#CNOCO
* OCON=C=N[C@@H]1C[C@H](Cl)C1, barrier 30.6 ± 0.8 kcal/mol, reaction energy -20.5 ± 0.8 kcal/mol
* OCON=C=N[C@H]1CC[C@@H]1Cl, barrier 32.7 ± 0.8 kcal/mol, reaction energy -20.8 ± 0.8 kcal/mol
* OCON=C=N[C@H]1CC[C@H]1Cl, barrier 34.4 ± 0.8 kcal/mol, reaction energy -18.5 ± 0.8 kcal/mol
* N=C(NOCO)[C@H]1C=C[C@@H]1Cl, barrier 34.6 ± 0.8 kcal/mol, reaction energy -25.3 ± 0.8 kcal/mol
* N=C(NOCO)[C@H]1C=C[C@H]1Cl, barrier 38.2 ± 0.8 kcal/mol, reaction energy -24.5 ± 0.8 kcal/mol
* N#CN(OCO)[C@@H]1C[C@@H](Cl)C1, barrier 63.3 ± 0.8 kcal/mol, reaction energy -28.2 ± 0.8 kcal/mol